Calculated barriers for different R in [R]CC(=O)Cl with water (gas phase, electronic energies; reactants and products apart; lowest routes found; ±2 kJ/mol)

R = carboxymethyl: O.O=C(O)CCC(=O)Cl → Cl.O=C(O)CCC(=O)O

barrier, reaction energy (kJ/mol)
R = isopropyl, 88, -36
R = cyclopropyl, 89, -35
R = methyl, 90, -36
R = bromo, 92, -39
R = H, 94, -38
R = carboxymethyl, 103, -33
R = trifluoromethyl, 106, -43
R = chloro, 112, -37